[R]C(Cl)CCC[O-] (loss of chloride): calculated barriers for 44 substituents R (gas phase, no zero-point energy; products in contact; lowest routes found; ±3 kJ/mol)

R = amino: NC(Cl)CCC[O-] → N/C=C/CCO.[Cl-]

| R | barrier relative to R = H (kJ/mol) | reaction energy (kJ/mol) |
|---|---|---|
| trifluoromethyl | +2 | -174 |
| trifluoromethoxy | +5 | -132 |
| 4-aminophenyl | +47 | -159 |
| acetyl | +24 | -132 |
| amino | +6 | -142 |
| trimethylsilyl | 0 | -129 |
| methoxy | +38 | -145 |
| isopropenyl | +3 | -149 |
| acetamido | -16 | -212 |
| bromo | +4 | -169 |
| allyl | +5 | -134 |
| methoxymethyl | +20 | -116 |
| methylthio | +33 | -167 |
| benzyl | +59 | -136 |
| propynyl | 0 | -187 |
| cyanomethyl | +49 | -149 |
| carboxy | -21 | -165 |
| isopropyl | +44 | -160 |
| methylsulfinyl | +30 | -127 |
| 4-methylphenyl | +46 | -163 |
| chloromethyl | +36 | -162 |
| phenoxy | +28 | -109 |
| 4-methoxyphenyl | +39 | -183 |
| aminomethyl | +32 | -130 |
| oxiranyl | -2 | -140 |
| dihydroxyboryl | -10 | -209 |
| dimethylphosphino | +26 | -186 |
| methyl | +4 | -123 |
| H | 0 | -163 |
| cyclopropyl | +12 | -114 |
| silyl | -15 | -157 |
| acetoxy | -4 | -131 |
| ethynyl | 0 | -188 |
| 2-furyl | +9 | -179 |
| carboxymethyl | +11 | -117 |
| difluoromethyl | +15 | -179 |
| 2-hydroxyethyl | +102 | -107 |
| vinyl | -5 | -140 |
| methylsulfonyl | +60 | -138 |
| chloro | +5 | -140 |
| cyano | +33 | -186 |
| formyl | +18 | -191 |
| nitro | -4 | -149 |
| propargyl | +42 | -154 |
(R = H: 55 kJ/mol)